Calculated reaction energies (gas phase, no zero-point energy; reactants and products apart; closed-shell steps only; ±0.6 kcal/mol)

Reactions of CC1(O)CCSNC1

| product | reaction energy (kcal/mol) | kind |
|---|---|---|
| CC1=CCSNC1.O | 16 | loss of water |
| CC1=CNSCC1.O | 14 | loss of water |
| CC(O)(C=[NH2+])CC[S-] | 44 |  |
| C.O=C1CCSNC1 | 13 | loss of methane |
| CNSCCC(C)=O | 10 |  |
| CCSNCC(C)=O | 9 |  |

* * *

Reactions of CC(N)(Br)OC#CSN

| product | reaction energy (kcal/mol) | kind |
|---|---|---|
| CC(=N)Br.NSC=C=O | -19 |  |
| C=C(N)Br.NSC=C=O | -9 |  |
| CC(=N)Br.NSC#CO | 15 |  |

* * *

Reactions of C=CC(=C)C=N.CPC1=C(C)NO1

| product | reaction energy (kcal/mol) | kind |
|---|---|---|
| C=C(C=N)CCP(C)C1=C(C)NO1 | -29 | addition |

* * *

Reactions of C=CO.CN(C)CN=C=N

| product | reaction energy (kcal/mol) | kind |
|---|---|---|
| CN(C)CNC(=N)CC=O | -31 | addition |
| CC(O)N(C#N)CN(C)C | -28 | addition |
| CN(C)/C=N/C(=N)CCO | -37 | addition |
| CC(O)C(=N)/N=C/N(C)C | -38 | addition |

* * *

Reactions of C=CC(=C)C.O=C1C=C([SiH3])C(=O)N1

| product | reaction energy (kcal/mol) | kind |
|---|---|---|
| CC1=CC[C@@]2([SiH3])C(=O)NC(=O)[C@H]2C1 | -44 | [4+2] cycloaddition |
| C/C=C(/C)C[SiH2]C1=CC(=O)NC1=O | -32 | addition |
| C=C=C(C)CC1(O)NC(=O)C=C1[SiH3] | 10 | addition |
| C=CC(C)COC1=NC(=O)C([SiH3])=C1 | 8 | addition |
| C=C[C@@]1(C)C[C@@H]2C(=O)NC(=C2[SiH3])O1 | 55 | [4+2] cycloaddition |
| C=C[C@@]1(C)C[C@@]2([SiH3])C=C(NC2=O)O1 | 56 | [4+2] cycloaddition |

* * *

Reactions of CC(C)(CN)OCN

| product | reaction energy (kcal/mol) | kind |
|---|---|---|
| C=N.CC(C)(O)CN | 14 |  |
| C=C(C)CN.NCO | 18 |  |
| CC(C)=CN.NCO | 13 |  |
| CC1(C)CNCO1.N | 2 | loss of ammonia |
| CC(C)CN.NC=O | -7 |  |

* * *

Reactions of CC(CCl)OC#CO

| product | reaction energy (kcal/mol) | kind |
|---|---|---|
| C=CCCl.O=C=CO | -8 |  |
| C/C=C\Cl.O=C=CO | -11 |  |
| C=CC.O=C=C(O)Cl | -8 | loss of propene |

* * *

Reactions of CS(=O)C1=CC(=O)NC1=O.c1ccoc1

| product | reaction energy (kcal/mol) | kind |
|---|---|---|
| C[S+]1OC2OC=CC2C2C(=O)NC([O-])=C21 | 3 | [4+2] cycloaddition |
| CS(=O)C12C=C(NC1=O)OC1C=COC12 | 61 | [4+2] cycloaddition |
| CS(=O)C1=C2NC(=O)C1C1OC=CC1O2 | 63 | [4+2] cycloaddition |

* * *

Reactions of C=CC(O)(O)C(C)N(C)CC

| product | reaction energy (kcal/mol) | kind |
|---|---|---|
| C=C.CCN(C)C(C)C(=O)O | 1 | loss of ethylene |
| CCC[C@@H]1N(C)[C@@H](C)C1(O)O | -1 |  |

* * *

Reactions of C=COC.N=C=NCB(O)O

| product | reaction energy (kcal/mol) | kind |
|---|---|---|
| COC(C)N(C#N)CB(O)O | -24 | addition |
| COC(C)OB(O)CN=C=N | -14 | addition |
| COCCN(C#N)CB(O)O | -14 | addition |
| COC(C)N=C=NCB(O)O | -20 | addition |
| COCCOB(O)CN=C=N | -8 | addition |
| COCCN=C=NCB(O)O | -11 | addition |

* * *

Reactions of C#CC(C=C=O)CO

| product | reaction energy (kcal/mol) | kind |
|---|---|---|
| C=C=CC=C=O.C=O | 17 | loss of formaldehyde |
| C#CC1COC(=O)C1 | -33 |  |
| C#C/C=C\C=O.C=O | 16 | loss of formaldehyde |
| C#COC=C=CCO | 42 | [3,3] sigmatropic shift |
| O=C1C=CC(CO)=C1 | -35 |  |
| O=C1[C@@H]2[C@H]3COC[C@]132 | 0 |  |
| C#CCC=C=O.C=O | 20 | loss of formaldehyde |

* * *

Reactions of C=CC=C.CS(=O)(=O)CN=C=N

| product | reaction energy (kcal/mol) | kind |
|---|---|---|
| C=CC(C)N(C#N)CS(C)(=O)=O | -20 | addition |